Calculated reactions (gas phase, no zero-point energy; products apart; closed-shell steps only)

CCC(=[C:1]=O)[NH:2][NH2:3] → CCC([C:1](=O)[NH2:3])=[NH:2] ([1,3] shift of a group): broken N2–N3; formed C1–N3; Ea = 149 ± 2 kJ/mol, ΔE -254 ± 2 kJ/mol

CCC(N[NH2:2])=[C:1]=O → CC/C([NH+]=[NH:2])=[CH:1]\[O-] ([1,4] hydrogen shift): broken N2–H3; formed C1–H3; Ea = 150 ± 2 kJ/mol, ΔE -29 ± 2 kJ/mol

CC[C:1](=C=[O:2])[NH:3][NH2:4] → CC[C:1]#C[OH:2].[NH:3]=[NH:4] (fragmentation): broken C1–N3, N4–H5; formed O2–H5; Ea = 202 ± 2 kJ/mol, ΔE 172 ± 2 kJ/mol

NN[C:2](C[CH3:1])=[C:3]=O → NN[C:2]1([CH:3]=O)C[CH2:1]1 (rearrangement): broken C1–H4; formed C1–C2, C3–H4; Ea = 203 ± 2 kJ/mol, ΔE -16 ± 2 kJ/mol

CCC(=[C:1]=O)[NH:2]N → CC/C([CH:1]=O)=[N:2]\N ([1,3] hydrogen shift): broken N2–H3; formed C1–H3; Ea = 215 ± 2 kJ/mol, ΔE -100 ± 2 kJ/mol

C[SiH2]C(C)C[C:2]([BH2:1])=[NH:3] → C[SiH2]C(C)C[C:2]#[N+:3][BH3-:1] (rearrangement): broken B1–C2, N3–H4; formed B1–N3, B1–H4; Ea = 119 ± 2 kJ/mol, ΔE -50 ± 2 kJ/mol

BC(=[NH:1])[CH2:2]C(C)[SiH2]C → B/C([NH2:1])=[CH:2]\C(C)[SiH2]C ([1,3] hydrogen shift): broken C2–H3; formed N1–H3; Ea = 336 ± 3 kJ/mol, ΔE -24 ± 2 kJ/mol

BC(=N)C[CH:1](C)[SiH2:2][CH3:3] → BC(=N)C[CH2:1]C.[SiH2:2]=[CH2:3] (fragmentation): broken C1–Si2, C3–H4; formed C1–H4; Ea = 408 ± 2 kJ/mol, ΔE 211 ± 2 kJ/mol

BC(=N)C[CH:1]([CH3:2])[SiH2:3]C → BC(=N)C[CH2:1][SiH:3](C)[CH3:2] (rearrangement): broken C1–C2, Si3–H4; formed C1–H4, C2–Si3; Ea = 454 ± 9 kJ/mol, ΔE -47 ± 2 kJ/mol

C=C(BNCC)[CH2:1][CH2:2][NH2:3] → C=C(BNCC)[CH:1]=[CH2:2].[NH3:3] (loss of ammonia): broken C1–H4, C2–N3; formed N3–H4; Ea = 297 ± 3 kJ/mol, ΔE 56 ± 3 kJ/mol

C=C(B[NH:1][CH2:2][CH3:3])CCN → C=C(B[NH2:1])CCN.[CH2:2]=[CH2:3] (loss of ethylene): broken N1–C2, C3–H4; formed N1–H4; Ea = 404 ± 3 kJ/mol, ΔE 87 ± 3 kJ/mol